Computed reactions, easiest found (gas phase, no zero-point energy; reactants and products apart; closed-shell steps only; from a machine-learned potential)

# COC/N=C(/C)N=N

| product | reaction energy (kJ/mol) | barrier (kJ/mol) |
|---|---|---|
| CO/C=N\C(C)=N/N | -77 ± 2 | 111 ± 3 |
| C=NC(C)N=N.C=O | 74 ± 2 | 210 ± 2 |
| C=C(N=N)NCOC | -3 ± 2 | 287 ± 2 |


# C[C@@H]1[C@@H](Br)[C@]1(CO)ON

| product | reaction energy (kJ/mol) | barrier (kJ/mol) |
|---|---|---|
| C[C@@H](C(=O)CO)[C@H](N)Br | -271 ± 3 | 188 ± 9 |


# C#C[C@@]1(N=N)[C@H](C)C12COC2

| product | reaction energy (kJ/mol) | barrier (kJ/mol) |
|---|---|---|
| C=C=C1C(C)C12COC2.N#N | -187 ± 3 | 62 ± 3 |
| C=C=C(N=N)C(C)C1=COC1 | -18 ± 3 | 179 ± 3 |
| C#C/C(=N\N)C1(C=C)COC1 | -61 ± 3 | 188 ± 3 |
| C#CC1=NNCOC/C1=C/C | -133 ± 3 | 238 ± 9 |
| C#C/C(=N/N)C(C)C1=COC1 | -43 ± 3 | 244 ± 9 |


# COCC(C)Cl.S=C=CCCl

| product | reaction energy (kJ/mol) | barrier (kJ/mol) |
|---|---|---|
| C[C@@H](Cl)COC[C@@H](C=S)CCl | -109 ± 3 | 164 ± 9 |
| CC(Cl)COC/C(S)=C/CCl | -120 ± 3 | 189 ± 3 |


# B/N=C(\CC)C(C)(C)CC

| product | reaction energy (kJ/mol) | barrier (kJ/mol) |
|---|---|---|
| B/N=C\CC.CC=C(C)C | 106 ± 3 | 349 ± 9 |
| BN=CC(C)(C)CC.C=C | 122 ± 3 | 351 ± 3 |


# O=c1cc[nH]o1

| product | reaction energy (kJ/mol) | barrier (kJ/mol) |
|---|---|---|
| N=CC1OC1=O | 24 ± 2 | 203 ± 9 |
| O=C=C/C=N\O | 77 ± 2 | 229 ± 2 |
| O=C1C[C]NO1 | 132 ± 2 | 283 ± 2 |
| N=CC=C1OO1 | 305 ± 2 | 310 ± 2 |
| OC1=C=CNO1 | 229 ± 2 | 343 ± 2 |
| Oc1ccno1 | -2 ± 2 | 455 ± 2 |